Easiest reactions found, calculated (electronic energies, gas phase; products apart; closed-shell steps only)

{"reactant": "CCS/C(=N\\N)N(C)O", "reactions_kcal_mol": [{"product": "C=C.CN(O)C(=S)NN", "reaction_energy": 15.5, "barrier": 49.8, "error": 0.7, "type": "loss of ethylene"}, {"product": "C=N/C(=N/N)SCC.O", "reaction_energy": -22.3, "barrier": 63.4, "error": 0.6, "type": "loss of water"}, {"product": "CCSC(N=N)N(C)O", "reaction_energy": 12.5, "barrier": 83.8, "error": 0.7}]}
{"reactant": "CO/N=C(\\C)C(C)SS", "reactions_kcal_mol": [{"product": "CON1SS[C@H](C)[C@@H]1C", "reaction_energy": 6.7, "barrier": 70.0, "error": 0.6}, {"product": "CO/N=C(\\C)C(C)=S.S", "reaction_energy": 19.0, "barrier": 73.5, "error": 0.7, "type": "loss of hydrogen sulfide"}, {"product": "C.C=C(N=O)C(C)SS", "reaction_energy": 28.5, "barrier": 79.8, "error": 2.1, "type": "loss of methane"}]}
{"reactant": "C1CN2CSC1C2", "reactions_kcal_mol": [{"product": "C=[N+]1[CH-]C(S)CC1", "reaction_energy": 36.4, "barrier": 64.1, "error": 0.5}, {"product": "SCN1CC=CC1", "reaction_energy": 14.4, "barrier": 67.1, "error": 2.1}, {"product": "C=NCC1CCS1", "reaction_energy": 21.0, "barrier": 84.2, "error": 2.1}]}
{"reactant": "C=C(CC)[C@](C)(Br)[C@@H](C)N", "reactions_kcal_mol": [{"product": "Br.C=C(CC)C(=C)C(C)N", "reaction_energy": 20.5, "barrier": 44.8, "error": 0.7, "type": "loss of hydrogen bromide"}, {"product": "CC/C(C)=C(\\C)Br.CC=N", "reaction_energy": 16.6, "barrier": 48.0, "error": 0.7}, {"product": "C=CN.CC/C(C)=C(/C)Br", "reaction_energy": 19.4, "barrier": 54.9, "error": 0.7}, {"product": "CC[C@]1(C)N[C@H](C)[C@@]1(C)Br", "reaction_energy": 1.0, "barrier": 66.6, "error": 2.1}, {"product": "C=C(CC)C(C)Br.CC=N", "reaction_energy": 16.7, "barrier": 96.6, "error": 0.7}]}
{"reactant": "COC(C=O)CCON", "reactions_kcal_mol": [{"product": "C=O.NOCC/C=C/O", "reaction_energy": 17.8, "barrier": 58.7, "error": 0.6, "type": "loss of formaldehyde"}, {"product": "CO/C(=C/O)CCON", "reaction_energy": 4.1, "barrier": 72.9, "error": 0.6, "type": "[1,3] hydrogen shift"}]}
{"reactant": "O=C=C1COCS1", "reactions_kcal_mol": [{"product": "C=C1SC1=O.C=O", "reaction_energy": 25.5, "barrier": 34.6, "error": 0.5, "type": "loss of formaldehyde"}, {"product": "C=O.C=[S+]C#C[O-]", "reaction_energy": 53.3, "barrier": 54.9, "error": 0.5, "type": "retro-[3+2] cycloaddition"}, {"product": "O=CC1=COCS1", "reaction_energy": -11.5, "barrier": 58.7, "error": 0.5, "type": "[1,3] hydrogen shift"}]}
{"reactant": "CC1=C(C(C)/C=C/S)C1", "reactions_kcal_mol": [{"product": "C[C@H]1C[C@@]12[C@@H](C)[C@H]2C=S", "reaction_energy": -12.7, "barrier": 36.6, "error": 0.6}, {"product": "CC1=C(C(C)CC=S)C1", "reaction_energy": -1.4, "barrier": 57.9, "error": 0.6, "type": "[1,3] hydrogen shift"}, {"product": "CC1=C[C@]12[C@@H](C)[C@@H]2CS", "reaction_energy": 14.5, "barrier": 63.9, "error": 0.7}]}
{"reactant": "O=C(Cl)C1=C=NNC1=O", "reactions_kcal_mol": [{"product": "N#C/C(C(=O)Cl)=C1\\NO1", "reaction_energy": -6.2, "barrier": 19.5, "error": 2.1, "type": "[1,5] shift of a group"}, {"product": "[O-]C1=C2[C@@]3(Cl)O[C@@]23N=[NH+]1", "reaction_energy": 5.0, "barrier": 29.1, "error": 2.1}, {"product": "O=C(Cl)C1=C=NN=C1O", "reaction_energy": 15.2, "barrier": 57.9, "error": 2.1, "type": "[1,3] hydrogen shift"}]}